Isomers by computed energy, kcal/mol (gas phase, no zero-point energy; best shapes found; machine-learned potential, ±0.7 kcal/mol)

C=CB(CC)C(C)N < C=C[BH-](CC)CC=[NH2+] < C=C[B-]1(CC)CC1[NH3+]
0.0, 18.7, 31.7

O=C(F)C1CS/C(=C\O)O1 < C=CO/C(=C/O)SC(=O)F < C=CO/C(S)=C/OC(=O)F < C=COC1=COC(O)(F)S1 < C=CO[C@]1(C=O)S[C@]1(O)F < O=CCC(O)[C]SC(=O)F
0.0, 16.0, 16.3, 22.3, 29.5, 47.6